[1,5] hydrogen shift, calculated reaction energy (gas phase, electronic energies; closed-shell steps only)

reaction energy in kJ/mol
NC1=C(C#C[SiH2]N=O)C1 → N=C1CC1=C=C[SiH2]N=O: 20 ± 9
C=CC1=C(C)CCCO1 → C/C=C1\OCCC=C1C: -12 ± 2
[SiH3][C@@H]1C=CC2=CC=C[C@H]21 → [SiH3]C1=CC=C2CC=CC12: -4 ± 3
ClC[C@@H]1C=CC2=CC=C[C@H]21 → ClC[C@@H]1C=C[C@H]2C=CC=C21: 16 ± 3
OC1=CCOC1=C=S → Oc1ccoc1C=S: -152 ± 2
C=CC1=C(C)CCCO1 → C=C1CCCO/C1=C/C: 22 ± 2
O=C(C#CC1CCO1)C=S → OC(=C=C=C1CCO1)C=S: -12 ± 3
O=C[C@@H]1C=CC2=CC=C[C@H]21 → O=C[C@@H]1C=C[C@H]2C=CC=C21: 18 ± 2
CN1CC=NC1=S → Cn1ccnc1S: -27 ± 2
C=C/C(=C(\N)OCC)C(N)S → C/C=C(\C(=N)OCC)C(N)S: -50 ± 3
CS(=O)C1C=CC2=CC=CC21 → CS(=O)C1C=CC2=C1CC=C2: -14 ± 3
CC(=O)N[C@@H]1C=CC2=CC=C[C@@H]21 → CC(=O)N[C@@H]1C=C[C@@H]2C=CC=C21: 17 ± 4
F[C@@H]1C=CC2=CC=C[C@H]21 → FC1=CC=C2CC=CC12: 25 ± 3
COc1ccc(C(Br)CO)cc1 → COC1C=CC(=C(Br)CO)C=C1: 148 ± 4
N#C[C@@H]1C=CC2=CC=C[C@H]21 → N#CC1C=CC2=C1CC=C2: -6 ± 3